Easiest computed reactions found for CC(=C=O)C(N)=O, by partner (gas phase, no zero-point energy; relative to separate molecules; machine-learned potential, ±0.6 kcal/mol)

barrier and reaction energy in kcal/mol
hydrogen cyanide → Cc1c(N)ocnc1=O   18.6   -21.1
hydroxylamine → CC(=C=O)C(N)(O)ON   39.0   2.9
imidazole → C/C(C(=O)c1c[nH]cn1)=C(\N)O   25.4   -21.1
hydrogen fluoride → C/C(C(=O)F)=C(\N)O   -4.1   -22.6
hydrazine → C/C(C(=O)[NH2+]N)=C(\N)[O-]   0.6   -20.5
pyrrole → C[C@H](C(N)=O)C(=O)[C@H]1C=CN=C1   41.9   -7.2
hydroxyborane → C/C(=C/OBO)C(N)=O   19.6   -55.5